Isomers by computed energy, kcal/mol (electronic energies, gas phase; best shapes found; machine-learned potential)

Cc1ccc[nH]1  0
C=C/C=C\C=N  32 ± 1
C=C=C/C=C\N  45 ± 1
C=C1C=CC1N  48 ± 1
C#C/C=C\CN  53 ± 1
CC1=CC1C=N  62 ± 1

---

CC1SNCC1=O  0
CC1=C(O)CNS1  11 ± 1
CC1SNC=C1O  13 ± 1
C[C@@H]1SN2C[C@]12O  36 ± 1
C[C@@H]1SN2C[C@@]12O  36 ± 1
C[C-]1[S+]2NCC12O  66 ± 1

---

CC1(N=O)CSC(O)=C1F  0
CC(CS)(N=O)C(F)=C=O  22 ± 1
CC1(C(F)=C=O)CS[NH+]1[O-]  38 ± 1

---

C/C=C/C(/N=C/N)=C(/N)N=N  0
C=C/C=C(/[N-]CN)C(N)=[N+]=N  42 ± 2
C=CC1/C(=C(/N)N=N)N1CN  46 ± 1

---

N=C(CCO)/N=C\F  0
NC1=N[C@@H](F)[C@H]1CO  4 ± 1
NC(=C\CO)/N=C\F  8 ± 1
N[C@@H](/N=C\F)[C@H]1CO1  24 ± 1

---

C=C1C(=C=NC)C(=N)CC1C  0
C#CC(=C=NC)C(=N)CCC  31 ± 1
C#CC1(/C=N/C)N=C1CCC  49 ± 1

---

CC1CC(=O)C=C1N  0
CC1C=C(O)C=C1N  19 ± 1
CC1=C(N)C=C(O)C1  19 ± 1
C=C1CC(O)C=C1N  21 ± 1
CC(C)=C(N)C=C=O  30 ± 1
C[C@@]12C[C@]1(O)CC2=N  49 ± 1

---

CC1(C(=O)Cl)OC=NO1  0
C[C@@]1(OC#N)O[C@@]1(O)Cl  6 ± 1
C=C(O/N=C\O)C(=O)Cl  9 ± 1
CC1(C(=O)Cl)O[C]NO1  30 ± 1
[C-]#[N+]OC(C)(O)C(=O)Cl  36 ± 1

---

CCCC(=S)C(=S)CC  0
CCCC(=C=S)SCC  7 ± 1
C/C=[S+]\C(=C\[S-])CCC  27 ± 1

---

CC(O)(F)C(N)=O  0
CC(O)(F)NC=O  3 ± 1
C[C@@](O)(F)[C@H]1NO1  69 ± 1